Calculated barriers for different R in [R]C[Si](C)(C)Cl with borane (electronic energies, gas phase; reactants and products apart; lowest routes found; from a machine-learned potential, ±3 kJ/mol)

R = cyano: B.C[Si](C)(Cl)CC#N → BC(C#N)[Si](C)(C)Cl.[H][H]

R,barrier / kJ/mol,reaction energy / kJ/mol
cyano,71,-7
fluoro,75,-6
ethynyl,78,-7
cyanomethyl,80,-6
trifluoromethyl,86,-7
trifluoromethoxy,86,-3